Addition: 6 computed examples (gas phase, electronic energies; relative to the pair in contact; closed-shell steps only)

reaction energy in kcal/mol
C=[N+]([O-])[O-].O=C1C=CC(=O)C(O)=C1 → C=[N+]([O-])OC1C=C([O-])C(O)=CC1=O: -2.5 ± 0.9
C=[N+]([O-])[O-].COC(=O)/C=C\C(=O)OC → C=[N+]([O-])OC(/C=C(\[O-])OC)C(=O)OC: 9.1 ± 1.0
C=[N+]([O-])[O-].COC(=O)/C=C\C(=O)OC → COC(=O)/C=C\C([O-])(C[N+](=O)[O-])OC: 2.5 ± 1.0
O.[CH-]=C=C → C=C([CH2-])O: -9.0 ± 0.2
C=[N+]([O-])[O-].SCc1ccncc1 → O=[N+]([O-])CC1C=C(CS)C=C[N-]1: 17.6 ± 0.8
CO.N#C[CH-]Cl → [NH-]/C(=C\Cl)CO: -2.5 ± 0.4